Lowest calculated barriers found (gas phase, electronic energies; reactants and products apart; closed-shell steps only; from a machine-learned potential)

Start: CC1=C[SiH2]1.Cl[C@]12CC[C@H]1N2
  C[C@]1(N2[C@@H]3CC[C@@]32Cl)C[SiH2]1   activation energy 1.93 ± 0.03 eV, energy change -0.71 ± 0.03 eV

Start: CC#CC(O)(Br)CC
  Br.CC#CC(=O)CC   activation energy 1.17 ± 0.02 eV, energy change 0.34 ± 0.03 eV
  CCC(O)=C=C(C)Br   activation energy 1.36 ± 0.03 eV, energy change -0.01 ± 0.02 eV
  Br.CC#C/C(O)=C/C   activation energy 1.49 ± 0.02 eV, energy change 0.70 ± 0.03 eV
  Br.C=C=C=C(O)CC   activation energy 1.69 ± 0.03 eV, energy change 1.15 ± 0.03 eV
  C=C.CC=C=C(O)Br   activation energy 2.82 ± 0.02 eV, energy change 1.50 ± 0.02 eV
  CC#CC(C)(O)CBr   activation energy 2.84 ± 0.03 eV, energy change -0.01 ± 0.02 eV
  C/C=C(\Br)C(=O)CC   activation energy 2.94 ± 0.02 eV, energy change -1.05 ± 0.02 eV
  CCC(Br)=C=C(C)O   activation energy 2.98 ± 0.02 eV, energy change -0.03 ± 0.02 eV

Start: C=C=C(Cl)CCC(C)(N)CC
  C=C=C=CCC(C)(N)CC.Cl   activation energy 2.72 ± 0.03 eV, energy change 1.00 ± 0.03 eV
  C=C=C(Cl)CC/C(C)=C/C.N   activation energy 3.34 ± 0.03 eV, energy change 0.61 ± 0.03 eV
  C.C=C=C(Cl)CCC(=N)CC   activation energy 3.75 ± 0.09 eV, energy change 0.56 ± 0.03 eV
  C=C=C(Cl)CCC(C)=N.CC   activation energy 4.32 ± 0.03 eV, energy change 0.62 ± 0.03 eV
  CC[C@](C)(N)[C@@H]1CC=C(Cl)C1   activation energy 4.46 ± 0.03 eV, energy change -1.31 ± 0.03 eV

Start: CC=C=C(CC)SCO
  C/C=C\C(=S)CC.C=O   activation energy 1.38 ± 0.03 eV, energy change 0.23 ± 0.03 eV
  C/C=C/C(=S)CC.C=O   activation energy 1.40 ± 0.03 eV, energy change 0.07 ± 0.03 eV
  CCC#CCC.OC=S   activation energy 1.71 ± 0.03 eV, energy change 0.40 ± 0.03 eV
  C=O.CC=C=C(S)CC   activation energy 2.35 ± 0.03 eV, energy change 0.90 ± 0.03 eV
  CCC1=C(CC)SCO1   activation energy 2.64 ± 0.03 eV, energy change -1.07 ± 0.03 eV

Start: CN1C=C(Br)SC1=N.O=C(F)C1=NN(S)S1
  CN1C(=N)S[C@]2(Br)OC(F)=C3SN(S)N3[C@H]12   activation energy 1.87 ± 0.05 eV, energy change 0.68 ± 0.05 eV

Start: CN=C=C1COC1
  C=C=C=NC.C=O   activation energy 1.96 ± 0.02 eV, energy change 0.77 ± 0.02 eV

Start: CC(CC1=CP(O)CC1)OP
  CC(CC1=CCP=C1)OP.O   activation energy 2.66 ± 0.03 eV, energy change 1.14 ± 0.03 eV
  C/C=C/C1=CP(O)CC1.OP   activation energy 2.77 ± 0.03 eV, energy change 0.55 ± 0.03 eV
  CC/C(=C\P=O)CC(C)OP   activation energy 2.97 ± 0.03 eV, energy change 0.70 ± 0.03 eV

Start: O[C@H]1S[C@@H]2ON[C@H]12
  N=CC(O)SC=O   activation energy 1.47 ± 0.09 eV, energy change -2.66 ± 0.02 eV
  O=C[C@H]1NO[C@H]1S   activation energy 1.73 ± 0.02 eV, energy change -0.20 ± 0.02 eV
  C1=CON1.OC=S   activation energy 2.24 ± 0.09 eV, energy change 0.74 ± 0.02 eV